Computed reactions and their energies (electronic energies, gas phase; products apart, ions in contact; machine-learned potential)

reaction, reaction energy (eV)
CC(=O)NCC(O)(O)F>>CC(=O)NCC(=O)O.F,0.15 ± 0.03
CC(=O)NCC(O)(O)F>>CC(=O)NCC(=O)F.O,0.46 ± 0.03
CC(=O)NCC(O)(O)F>>C/C(O)=N\CC(O)(O)F,0.65 ± 0.03
CC(=O)NCC(O)(O)F>>CC(=O)NC=C(O)O.F,1.01 ± 0.03
CC(=O)NCC(O)(O)F>>C=C(O)NCC(O)(O)F,1.25 ± 0.03
CC(=O)NCC(O)(O)F>>CC(=O)N/C=C(/O)F.O,1.52 ± 0.03
CC(=O)NCC(O)(O)F>>CC(=N)OCC(O)(O)F,0.76 ± 0.03
CC(=O)NCC(O)(O)F>>C.O=C=NCC(O)(O)F,0.95 ± 0.03
CP(C)CC(O)(O)Cl>>CP(C)CC(O)=[OH+].[Cl-],-0.42 ± 0.02
CP(C)CC(O)(O)Cl>>CP(C)CC(=O)O.Cl,-0.20 ± 0.02
CP(C)CC(O)(O)Cl>>CP(C)CC(=O)Cl.O,0.14 ± 0.02
CP(C)CC(O)(O)Cl>>CP(C)/C=C(\O)Cl.O,0.85 ± 0.02
COC(=O)CC(O)(O)CCO>>COC(=O)CC(=O)CCO.O,0.52 ± 0.02
COC(=O)CC(O)(O)CCO>>CO.O=C1CC(O)(CCO)O1,1.31 ± 0.02
COC(=O)CC(O)(O)CCO>>C=CC(O)(O)CC(=O)OC.O,0.77 ± 0.02
COC(=O)CC(O)(O)CCO>>CCO.COC(=O)CC(=O)O,0.23 ± 0.02
COC(=O)CC(O)(O)CCO>>C=O.COC(=O)CC(C)(O)O,1.00 ± 0.02
CN(C)C(O)(O)CBr>>CNC.O=C(O)CBr,0.15 ± 0.02
CN(C)C(O)(O)CBr>>CN(C)C(=O)CBr.O,-0.18 ± 0.02
CN(C)C(O)(O)CBr>>CN(C)/C(O)=C/Br.O,0.72 ± 0.02
CN(C)C(O)(O)CBr>>CBr.CN(C)C(=O)O,-0.51 ± 0.02
CN(C)C(O)(O)CBr>>C[NH+](C)C(O)(O)[CH-]Br,2.27 ± 0.02
CN(C)C(O)(O)CBr>>Br.CN(C)C1(O)CO1,1.51 ± 0.03
C=C(C)C(O)(O)CCl>>C=C(C)C(=O)CCl.O,0.36 ± 0.02
C=C(C)C(O)(O)CCl>>CC(C)(CCl)C(=O)O,-1.12 ± 0.02
C=C(C)C(O)(O)CCl>>C=C(C)/C(O)=C/Cl.O,0.57 ± 0.02
C=C(C)C(O)(O)CCl>>CC1(C)OC1(O)CCl,0.38 ± 0.02
C=C(C)C(O)(O)CCl>>C=C(C)C(=O)O.CCl,-0.11 ± 0.02
C=C(C)C(O)(O)CCl>>C[C@@]1(O)C[C@]1(O)CCl,0.58 ± 0.02
CC(=O)OC(C)(O)O>>CC(=O)O.CC(=O)O,-0.06 ± 0.01
CC(=O)OC(C)(O)O>>CC(=O)OC(C)=O.O,0.47 ± 0.01
CSC(O)(O)Cc1ccncc1>>CS.O=C(O)Cc1ccncc1,-0.06 ± 0.04
CSC(O)(O)Cc1ccncc1>>CSC(=O)Cc1ccncc1.O,-0.03 ± 0.04
CSC(O)(O)Cc1ccncc1>>C=C1C=CN=CC1.CSC(=O)O,1.15 ± 0.04
CSC(O)(O)Cc1ccncc1>>CSC(=O)O.Cc1ccncc1,-0.22 ± 0.04
CSC(O)(O)Cc1ccncc1>>CC(O)(Cc1ccncc1)SO,0.52 ± 0.04
CSC(O)(O)Cc1ccncc1>>CS[C@@]1(O)CC2=CC=NC[C@H]2O1,1.05 ± 0.04
CC(C)(C)C(O)(O)CCl>>CC(C)(C)C(=O)CCl.O,0.49 ± 0.03
CC(C)(C)C(O)(O)CCl>>CC(C)(C)CC(=O)O.Cl,-0.34 ± 0.03
CC(C)(C)C(O)(O)CCl>>CC(C)(C)/C(O)=C/Cl.O,0.67 ± 0.03
CC(C)(C)C(O)(O)CCl>>CC(C)(C)C(=O)O.CCl,-0.06 ± 0.03
CC(C)(C)C(O)(O)CCl>>CC(C)C.O=C(O)CCl,0.16 ± 0.03
CC(C)(C)C(O)(O)CCl>>CC(C)C.OC(O)=CCl,1.25 ± 0.03